Calculated reactions and barriers (electronic energies, gas phase; reactants and products apart; ±0.04 eV)

reactant: C[O:2][C:1](=O)OCOC(F)(F)F.[CH2:3]=[PH:4]
product: C[O:2][PH:4][CH2:3][C:1](=O)OCOC(F)(F)F
bonds: broken C1-O2; formed C1-C3, O2-P4
barrier: 1.79 eV
reaction energy: -1.25 eV

reactant: C=[PH:3].CO[C:1](OCOC(F)(F)F)=[O:2]
product: C=[P:3][O:2][CH:1](OC)OCOC(F)(F)F
bonds: broken P3-H4; formed C1-H4, O2-P3
barrier: 2.20 eV
reaction energy: -0.23 eV

reactant: C=[PH:3].C[O:2][C:1](=O)OCOC(F)(F)F
product: C=[P:3][O:2]C.O=[CH:1]OCOC(F)(F)F
bonds: broken C1-O2, P3-H4; formed C1-H4, O2-P3
barrier: 2.42 eV
reaction energy: -0.13 eV

reactant: C=[PH:3].CO[C:2](=O)[O:1]COC(F)(F)F
product: C=[P:3][O:1]COC(F)(F)F.CO[CH:2]=O
bonds: broken O1-C2, P3-H4; formed O1-P3, C2-H4
barrier: 2.53 eV
reaction energy: -0.31 eV

reactant: COC(=O)[O:2][CH2:1]OC(F)(F)F.[CH2:3]=[PH:4]
product: COC(=O)[O:2][PH:4][CH2:3][CH2:1]OC(F)(F)F
bonds: broken C1-O2; formed C1-C3, O2-P4
barrier: 2.70 eV
reaction energy: -1.74 eV

reactant: O=C(OCOC(F)(F)F)[O:1][CH3:2].[CH2:3]=[PH:4]
product: O=C(OCOC(F)(F)F)[O:1][PH:4][CH2:3][CH3:2]
bonds: broken O1-C2; formed O1-P4, C2-C3
barrier: 2.71 eV
reaction energy: -1.81 eV

* * *

reactant: COC(=O)OCc1c[cH:1]c(C)c[cH:2]1.[CH2:3]=[PH:4]
product: COC(=O)OCC1=C[C@@H:1]2C(C)=C[C@H:2]1[CH2:3][PH:4]2
bonds: formed C1-P4, C2-C3
barrier: 0.70 eV
reaction energy: -0.43 eV